Lowest calculated barriers found (electronic energies, gas phase; relative to separate molecules; products apart, ions in contact; closed-shell steps only; machine-learned potential)

Start: COC(S)=C=O.N=C(Br)OCO
→ CO[C@]1([C@](N)(Br)OCO)SC1=O: reaction energy -22.0 ± 0.8 kcal/mol, barrier 23.4 ± 0.8 kcal/mol
→ COC(=S)C(=O)NC(Br)OCO: reaction energy -48.1 ± 0.8 kcal/mol, barrier 37.0 ± 0.9 kcal/mol  (addition)
→ COC(S)C(=O)/N=C(/Br)OCO: reaction energy -28.9 ± 0.8 kcal/mol, barrier 55.8 ± 0.9 kcal/mol  (addition)

Start: C[C@H]1OC(=O)C[C@@]1(C)F
→ CC1=CC(=O)OC1C.F: reaction energy 10.1 ± 0.6 kcal/mol, barrier 56.0 ± 0.6 kcal/mol  (loss of hydrogen fluoride)
→ C=CC(C)(F)CC(=O)O: reaction energy 11.4 ± 0.6 kcal/mol, barrier 69.9 ± 0.6 kcal/mol
→ C[C@H]1OC(O)=C[C@@]1(C)F: reaction energy 21.2 ± 0.6 kcal/mol, barrier 77.3 ± 0.6 kcal/mol  ([1,3] hydrogen shift)
→ C[C@@H](O)[C@](C)(F)C=C=O: reaction energy 31.5 ± 0.6 kcal/mol, barrier 78.7 ± 0.6 kcal/mol
→ CC(=O)C(C)(F)CC=O: reaction energy 21.2 ± 0.6 kcal/mol, barrier 82.2 ± 0.6 kcal/mol
→ C=C(O)OC(C)C(=C)F: reaction energy 48.1 ± 0.6 kcal/mol, barrier 92.1 ± 0.7 kcal/mol
→ CC(=O)CC(C)(F)C=O: reaction energy 19.8 ± 0.6 kcal/mol, barrier 94.0 ± 0.6 kcal/mol

Start: CCC(S)N(S)OC(C)C
→ CC(C)O.CCC(S)N=S: reaction energy -0.6 ± 2.1 kcal/mol, barrier 38.2 ± 0.7 kcal/mol
→ CCC([S-])[NH+](S)OC(C)C: reaction energy 30.8 ± 0.7 kcal/mol, barrier 39.6 ± 0.7 kcal/mol  ([1,3] hydrogen shift)
→ CCC(OC(C)C)N(S)S: reaction energy -20.0 ± 0.7 kcal/mol, barrier 61.3 ± 0.8 kcal/mol

Start: C=C(CF)ON.NC1C=C1CBr
→ NO/C(=C/F)C[C@]1(CBr)C[C@H]1N: reaction energy -47.6 ± 0.8 kcal/mol, barrier 24.2 ± 0.8 kcal/mol  (addition)
→ C[C@](CF)(ON)[C@H]1/C(=C/Br)[C@@H]1N: reaction energy -37.7 ± 0.8 kcal/mol, barrier 37.8 ± 0.9 kcal/mol  (addition)

Start: CN(CCS)C(C)(Cl)Cl
→ C=C(Cl)N(C)CCS.Cl: reaction energy 17.4 ± 0.6 kcal/mol, barrier 22.0 ± 0.6 kcal/mol  (loss of hydrogen chloride)
→ C[NH+]1CCSC1(C)Cl.[Cl-]: reaction energy 8.4 ± 0.7 kcal/mol, barrier 61.4 ± 0.7 kcal/mol  (loss of chloride)
→ C=CS.CNC(C)(Cl)Cl: reaction energy 17.0 ± 0.6 kcal/mol, barrier 68.1 ± 0.6 kcal/mol
→ C=C(Cl)[NH+](C)CCS.[Cl-]: reaction energy 29.8 ± 0.6 kcal/mol, barrier 73.2 ± 0.6 kcal/mol  (loss of chloride)
→ C=CN(C)C(C)(Cl)Cl.S: reaction energy 17.4 ± 0.6 kcal/mol, barrier 74.7 ± 0.7 kcal/mol  (loss of hydrogen sulfide)

Start: CC(C)=C=NN(C)C
→ C=NC.CC(C)C#N: reaction energy -28.4 ± 0.6 kcal/mol, barrier 27.5 ± 0.6 kcal/mol
→ C=C(C)/C=N/N(C)C: reaction energy -14.4 ± 0.6 kcal/mol, barrier 67.8 ± 0.6 kcal/mol  ([1,3] hydrogen shift)

Start: CC(=O)CC(=O)C=[N+]=[N-]
→ CC(=O)Cc1cnno1: reaction energy 7.1 ± 0.6 kcal/mol, barrier 11.7 ± 0.6 kcal/mol  (ring closure (ring of 5))
→ CC(=O)CC=C=O.N#N: reaction energy -34.5 ± 0.6 kcal/mol, barrier 33.4 ± 0.6 kcal/mol  (loss of nitrogen)
→ CC(=O)C1NN=CC1=O: reaction energy -8.3 ± 0.6 kcal/mol, barrier 58.6 ± 0.6 kcal/mol
→ CC(=O)C/N=N\C=C=O: reaction energy 28.6 ± 0.6 kcal/mol, barrier 67.6 ± 0.7 kcal/mol  ([1,4] shift of a group)
→ CC(=O)OC1=CN=NC1: reaction energy 0.4 ± 0.6 kcal/mol, barrier 68.1 ± 0.7 kcal/mol

Start: C/C(=C/CS)C(C)C
→ C=CC(C)=C(C)C.S: reaction energy 17.4 ± 0.6 kcal/mol, barrier 53.6 ± 0.6 kcal/mol  (loss of hydrogen sulfide)
→ CC(C)[C@H](C)[C@@H]1CS1: reaction energy -2.8 ± 0.6 kcal/mol, barrier 56.1 ± 0.6 kcal/mol
→ C=CC(C)(S)C(C)C: reaction energy 2.3 ± 0.6 kcal/mol, barrier 57.7 ± 2.1 kcal/mol  ([1,3] shift of a group)
→ C=CC(=C)C(C)C.S: reaction energy 18.9 ± 0.6 kcal/mol, barrier 66.1 ± 0.7 kcal/mol  (loss of hydrogen sulfide)
→ C.C/C=C(C)/C=C\S: reaction energy 19.3 ± 0.6 kcal/mol, barrier 80.8 ± 0.6 kcal/mol  (loss of methane)

Start: C#CCC(=O)C=[N+]=[N-]
→ C#CCc1cnno1: reaction energy 6.9 ± 0.6 kcal/mol, barrier 10.7 ± 0.6 kcal/mol  (ring closure (ring of 5))
→ C#CCC=C=O.N#N: reaction energy -32.5 ± 0.6 kcal/mol, barrier 37.8 ± 0.6 kcal/mol  (loss of nitrogen)
→ C#CC1NN=CC1=O: reaction energy -2.5 ± 0.6 kcal/mol, barrier 60.2 ± 0.6 kcal/mol
→ C#CC/N=N\C=C=O: reaction energy 29.3 ± 0.6 kcal/mol, barrier 67.2 ± 0.6 kcal/mol  ([1,4] shift of a group)

Start: CS/C=C(\C)Cl.O=C(S)CCF
→ CS[C@H](OC(=S)CCF)[C@H](C)Cl: reaction energy -10.6 ± 0.8 kcal/mol, barrier 24.8 ± 0.9 kcal/mol  (addition)
→ CSCC(C)(Cl)OC(=S)CCF: reaction energy -8.2 ± 0.8 kcal/mol, barrier 29.6 ± 0.8 kcal/mol  (addition)
→ CO[C@](S)(CCF)[C@](C)(Cl)C=S: reaction energy 11.3 ± 0.8 kcal/mol, barrier 77.8 ± 0.9 kcal/mol

Start: C=C(F)[C@H](C)[C@@H](O)S
→ C/C=C(/C)F.O=CS: reaction energy 6.7 ± 0.6 kcal/mol, barrier 40.5 ± 0.6 kcal/mol
→ C=C(F)C(C)C=S.O: reaction energy 13.3 ± 0.6 kcal/mol, barrier 42.3 ± 0.6 kcal/mol  (loss of water)
→ C/C=C(\C)F.O=CS: reaction energy 7.9 ± 0.6 kcal/mol, barrier 43.6 ± 0.6 kcal/mol
→ C=C(F)C(C)C=O.S: reaction energy 12.0 ± 0.6 kcal/mol, barrier 49.3 ± 0.6 kcal/mol  (loss of hydrogen sulfide)
→ C=C(F)CC.OC=S: reaction energy 9.6 ± 0.6 kcal/mol, barrier 77.8 ± 0.6 kcal/mol

Start: CN/C=C\C=C\N
→ C/N=C/C=C\CN: reaction energy 2.5 ± 0.5 kcal/mol, barrier 32.9 ± 0.5 kcal/mol  ([1,5] hydrogen shift)
→ CC(N)/C=C\C=N: reaction energy -4.0 ± 0.5 kcal/mol, barrier 59.9 ± 0.5 kcal/mol  ([1,5] shift of a group)